ClCCc1ccncc1 with 6 partners: lowest computed barriers found (gas phase, no zero-point energy; relative to the pair in contact; products in contact; ±0.7 kcal/mol)

barrier and reaction energy in kcal/mol
methoxide → COCCc1ccncc1.[Cl-]   6.4   -41.1
fluoride → FCCc1ccncc1.[Cl-]   9.8   -22.5
acetaldehyde enolate → C=COCCc1ccncc1.[Cl-]   14.8   -20.7
chloride → C=Cc1ccncc1.Cl.[Cl-]   29.3   +3.1
methoxymethyl cation → C=[O+]CC1(CCCl)C=CN=CC1   40.8   +20.3
hydroxide → C=Cc1ccncc1.O.[Cl-]   4.5   -27.2